Loss of carbon dioxide, calculated reaction energy and barrier (gas phase, electronic energies; products apart; closed-shell steps only; machine-learned potential, ±0.7 kcal/mol)

reaction energy, barrier in kcal/mol
O=C1CC(=O)N(C(=O)O)C(=O)N1>>O=C1CC(=O)NC(O)=N1.O=C=O  1.6  12.2
O=C1CC2CC2=NO1>>C=CCC#N.O=C=O  -76.3  19.8
O=C(O)N1C=CCC1>>C1=CNCC1.O=C=O  5.4  43.2
CCP(CC)OC=O>>CCPCC.O=C=O  0.8  62.0
O=C(O)CN1C=CCC1>>CN1C=CCC1.O=C=O  -6.3  73.9
O=C1BC(C(=O)O)CNO1>>O=C1BCCNO1.O=C=O  -7.3  75.8
O=C(O)CN1C(=O)CC(=O)NC1=O>>CN1C(=O)CC(=O)NC1=O.O=C=O  -5.2  78.5
CP(C)(=O)CC(O)CC(=O)O>>CC(O)CP(C)(C)=O.O=C=O  -3.9  86.0